Calculated reaction energies (electronic energies, gas phase; reactants and products apart; closed-shell steps only; ±0.8 kcal/mol)

Reactions of C=CC#CNOC

| product | reaction energy (kcal/mol) |
|---|---|
| C=CC=C=N.C=O | -39.4 |
| CC=C=C=NOC | -6.5 |


Reactions of CC#CCSC.COCCC1=NNO1

| product | reaction energy (kcal/mol) |
|---|---|
| C/C=C(\CSC)C1(CCOC)N=NO1 | -43.9 |


Reactions of COC(C)(CNN)CC(C)=O

| product | reaction energy (kcal/mol) |
|---|---|
| C=C(CNN)CC(C)=O.CO | 18.9 |
| COC(C)(C)CN(N)C(C)=O | -16.5 |